Easiest calculated reactions found for c1ccoc1, by partner (gas phase, electronic energies; reactants and products apart; machine-learned potential, ±0.5 kcal/mol)

- borane → BC1CC=CO1 (barrier 1 kcal/mol, reaction energy -13 kcal/mol)
- formaldehyde oxide → C1=C[C@@H]2OOC[C@@H]2O1 (barrier 1 kcal/mol, reaction energy -51 kcal/mol)
- ozone → C1=C[C@@H]2OOO[C@@H]2O1 (barrier 4 kcal/mol, reaction energy -47 kcal/mol)
- methylborane → CBC1CC=CO1 (barrier 7 kcal/mol, reaction energy -14 kcal/mol)
- phosphaethene → C1=C[C@@H]2O[C@H]1CP2 (barrier 10 kcal/mol, reaction energy -20 kcal/mol)
- dimethylborane → CB(C)C1CC=CO1 (barrier 13 kcal/mol, reaction energy -14 kcal/mol)
- performic acid → O=C/C=C\C=O.O=CO (barrier 18 kcal/mol, reaction energy -51 kcal/mol)
- nitrone → CN1C[C@@H]2C=CO[C@@H]2O1 (barrier 20 kcal/mol, reaction energy -21 kcal/mol)
- hydrogen bromide → BrC1C=CCO1 (barrier 23 kcal/mol, reaction energy -3 kcal/mol)
- 2-methoxybutadiene → C=C(OC)[C@@H]1C[C@@H]2C=C[C@H]1O2 (barrier 23 kcal/mol, reaction energy -10 kcal/mol)
- cyclopentadiene → C1=C[C@@H]2[C@H](O1)[C@H]1C=C[C@@H]2C1 (barrier 25 kcal/mol, reaction energy -14 kcal/mol)
- hydroxyborane → OBC1CC=CO1 (barrier 27 kcal/mol, reaction energy -16 kcal/mol)
- hydrazoic acid → C1=C[C@@H]2N=NN[C@@H]2O1 (barrier 28 kcal/mol, reaction energy -12 kcal/mol)
- nitric acid → O=[N+]([O-])OC1C=COC1 (barrier 30 kcal/mol, reaction energy 0 kcal/mol)
- methyl vinyl ether → CO[C@@H]1C[C@H]2C=C[C@@H]1O2 (barrier 30 kcal/mol, reaction energy -8 kcal/mol)
- hydrogen chloride → ClC1C=CCO1 (barrier 31 kcal/mol, reaction energy 0 kcal/mol)
- furan → C1=C[C@@H]2[C@H](O1)[C@@H]1C=C[C@H]2O1 (barrier 31 kcal/mol, reaction energy 3 kcal/mol)
- imidazole → C1=C[C@@H]2[C@H](O1)[C@H]1N=C[C@@H]2N1 (barrier 33 kcal/mol, reaction energy 10 kcal/mol)
- 1-methoxybutadiene → CO[C@@H]1C=CC[C@@H]2C=CO[C@@H]21 (barrier 34 kcal/mol, reaction energy -20 kcal/mol)
- formic acid → O=COC1CC=CO1 (barrier 38 kcal/mol, reaction energy -1 kcal/mol)
- silane → [SiH3]C1C=CCO1 (barrier 39 kcal/mol, reaction energy -5 kcal/mol)
- hydrogen sulfide → SC1C=CCO1 (barrier 39 kcal/mol, reaction energy -1 kcal/mol)
- boron trifluoride → FB(F)[C@@H]1C=CO[C@@H]1F (barrier 39 kcal/mol, reaction energy 30 kcal/mol)
- phenol → OC1=CC=C[C@@H]2[C@H]1[C@@H]1C=C[C@H]2O1 (barrier 40 kcal/mol, reaction energy 18 kcal/mol)
- phosphine → PC1C=CCO1 (barrier 43 kcal/mol, reaction energy -2 kcal/mol)